Isomers by computed energy, kJ/mol (gas phase, no zero-point energy; best shapes found; from a machine-learned potential, ±2 kJ/mol)

isomer,energy
C/C(=C/Cl)C(=O)CN,0
C=C(CCl)NCC=O,18
CC1(CCl)NCC1=O,22
CC1(CCl)NC=C1O,95
C[C@@]1(CCl)N2C[C@]21O,155